[1,5] hydrogen shift: 25 computed examples (electronic energies, gas phase; closed-shell steps only)

(barrier; kJ/mol)
- N/C=C/C=C\[N+](=O)[O-] → NC=C=C/C=[N+](/[O-])O: 183 ± 2
- N/C=C(/S)C(=C=O)CS → N=C/C(S)=C(\C=O)CS: 153 ± 3
- COC/C=C(\C1CC1)S(C)=O → CO[CH-]/C=C(\C1CC1)[S+](C)O: 258 ± 3
- C=CC#CN(C)NC → C=C=C=[C-]N(C)[NH2+]C: 280 ± 2
- C=CC#C[C@H](OC)[C@H](C)S → CC=C=C=C(OC)C(C)S: 295 ± 3
- N/C=C\C=C\C(N)=O → N=C/C=C\CC(N)=O: 133 ± 2
- CC(=O)C/C(=C/C=O)C1CC1 → CC(=O)CC(/C=C\O)=C1CC1: 146 ± 2
- C=C(C#CC)C(=C)CC → C=C=C=C(C)C(=C)CC: 295 ± 2
- C(=C\C1CC1)/c1cccs1 → C1=CS/C(=C/C=C2CC2)C1: 357 ± 3
- O=C=C=C=COC1CNS1 → [O-]C#C/C=C/OC1C=[NH+]S1: 168 ± 9
- N/C=C\C=C\Cl → N=C/C=C\CCl: 126 ± 2
- CC(C)/C=C\C=C/N → CC(C)C/C=C\C=N: 133 ± 2
- CC/C=C/C=C\N → CCC/C=C\C=N: 134 ± 2
- C#C/C=C(/CF)C1CC1 → C=C=CC(CF)=C1CC1: 230 ± 3
- C=CC/C(=C\c1ccco1)C1CC1 → C=C/C=C(/C=C1\CC=CO1)C1CC1: 186 ± 2
- C#CC/C=C/C=C/N → C#CCC/C=C\C=N: 305 ± 2
- C=C1N=CCN1S → Cc1nccn1S: 299 ± 2
- N#C/C=C/C=C\N → N#CC/C=C\C=N: 126 ± 2
- CC1(S)N=CC=CN1 → CC1([S-])N=CCC=[NH+]1: 127 ± 2
- N/C=C/C=C/C(F)F → NC/C=C\C=C(F)F: 324 ± 2
- C=CC=C(C1CC1)C1CC1 → C/C=C\C(=C1CC1)C1CC1: 179 ± 2
- N/C=C\C=C\C1CCC1 → N=C/C=C\CC1CCC1: 135 ± 3
- C#CC(C)(O)C(/C=C/C)=C/C → C#CC(C)(O)/C(C=C)=C/CC: 176 ± 2
- C#C/C=C(\C(=O)O)C1CC1 → C=C=CC(C(=O)O)=C1CC1: 352 ± 2
- C=C(N)/C=C/S → C/C(N)=C/C=S: 246 ± 2